Lowest calculated barriers found (electronic energies, gas phase; products apart; closed-shell steps only; from a machine-learned potential)

C#CCC(CO)CP(C)C
- C=C1CC(CP(C)C)CO1: barrier 58.9 ± 0.7 kcal/mol, energy change -27.4 ± 0.7 kcal/mol
- C#CCC(=C)CP(C)C.O: barrier 73.1 ± 0.7 kcal/mol, energy change +9.7 ± 0.7 kcal/mol
- CP(C)CC1CC=COC1: barrier 79.3 ± 0.7 kcal/mol, energy change -28.1 ± 0.7 kcal/mol
- C#CCCCP(C)C.C=O: barrier 93.4 ± 0.7 kcal/mol, energy change +19.7 ± 0.7 kcal/mol

* * *

C[Si](C)(C)CC(CO)B(O)O
- C=C(C[Si](C)(C)C)B(O)O.O: barrier 64.0 ± 0.8 kcal/mol, energy change +10.9 ± 0.8 kcal/mol
- C=O.C[Si](C)(C)CCB(O)O: barrier 91.6 ± 0.8 kcal/mol, energy change +22.0 ± 0.8 kcal/mol
- C[Si](C)(C)CC(O)CB(O)O: barrier 97.0 ± 0.8 kcal/mol, energy change -4.9 ± 0.8 kcal/mol
- C=[Si](C)C.CC(CO)B(O)O: barrier 98.8 ± 0.8 kcal/mol, energy change +50.6 ± 0.8 kcal/mol
- CC[Si](C)(C)C(CO)B(O)O: barrier 116.5 ± 2.2 kcal/mol, energy change +0.8 ± 0.8 kcal/mol

* * *

CN(C)CCCO
- C=CCO.CNC: barrier 63.4 ± 0.5 kcal/mol, energy change +20.7 ± 0.5 kcal/mol
- C=CCN(C)C.O: barrier 70.5 ± 0.5 kcal/mol, energy change +11.2 ± 0.5 kcal/mol
- CN(C)CCC=O.[H][H]: barrier 90.0 ± 0.5 kcal/mol, energy change +23.8 ± 0.5 kcal/mol
- C=O.CCN(C)C: barrier 93.0 ± 0.5 kcal/mol, energy change +18.0 ± 0.5 kcal/mol
- CN1CCCC1.O: barrier 99.1 ± 0.5 kcal/mol, energy change -7.1 ± 0.5 kcal/mol

* * *

OCCC[SiH3]
- C1CO[SiH2]C1.[H][H]: barrier 40.9 ± 0.4 kcal/mol, energy change -10.7 ± 0.4 kcal/mol
- CCCO[SiH3]: barrier 59.8 ± 0.3 kcal/mol, energy change -23.6 ± 0.3 kcal/mol
- C=CC[SiH3].O: barrier 71.7 ± 0.3 kcal/mol, energy change +10.6 ± 0.3 kcal/mol
- CCC[SiH2]O: barrier 73.4 ± 0.4 kcal/mol, energy change -42.4 ± 0.3 kcal/mol
- OC1CC[SiH2]1.[H][H]: barrier 87.0 ± 0.3 kcal/mol, energy change +33.3 ± 0.3 kcal/mol
- C=O.CC[SiH3]: barrier 88.7 ± 2.0 kcal/mol, energy change +18.5 ± 0.3 kcal/mol
- O=CCC[SiH3].[H][H]: barrier 91.2 ± 0.4 kcal/mol, energy change +23.6 ± 0.3 kcal/mol
- CC(O)C[SiH3]: barrier 99.8 ± 0.4 kcal/mol, energy change -3.5 ± 0.3 kcal/mol

* * *

COC(CO)CSC
- C=C(CO)OC.CS: barrier 73.4 ± 0.6 kcal/mol, energy change +19.7 ± 0.6 kcal/mol
- CO.CSC/C=C\O: barrier 74.4 ± 0.6 kcal/mol, energy change +11.5 ± 0.6 kcal/mol
- CO.CSC/C=C/O: barrier 75.1 ± 0.6 kcal/mol, energy change +14.8 ± 0.6 kcal/mol
- C=C(CSC)OC.O: barrier 76.4 ± 0.6 kcal/mol, energy change +6.3 ± 0.6 kcal/mol
- COCC(O)CSC: barrier 86.6 ± 0.6 kcal/mol, energy change -1.5 ± 0.6 kcal/mol
- C=O.COCCSC: barrier 95.5 ± 0.6 kcal/mol, energy change +21.5 ± 0.6 kcal/mol

* * *

CCC(CO)COC(F)(F)F
- C=C(CC)COC(F)(F)F.O: barrier 73.0 ± 0.8 kcal/mol, energy change +11.7 ± 0.8 kcal/mol
- C=O.CCCCOC(F)(F)F: barrier 94.8 ± 0.8 kcal/mol, energy change +19.5 ± 0.8 kcal/mol
- CCC(C)(O)COC(F)(F)F: barrier 98.1 ± 0.8 kcal/mol, energy change -5.3 ± 0.8 kcal/mol

* * *

CC(CO)P(C)C
- C=C(C)P(C)C.O: barrier 68.1 ± 0.5 kcal/mol, energy change +10.1 ± 0.5 kcal/mol
- C=CCO.CPC: barrier 75.7 ± 0.6 kcal/mol, energy change +29.8 ± 0.5 kcal/mol
- C=O.CCP(C)C: barrier 88.3 ± 0.5 kcal/mol, energy change +19.1 ± 0.5 kcal/mol
- CCCOP(C)C: barrier 96.6 ± 0.5 kcal/mol, energy change -9.8 ± 0.5 kcal/mol
- CCC(O)P(C)C: barrier 106.4 ± 0.5 kcal/mol, energy change +0.1 ± 0.5 kcal/mol

* * *

COC(CO)COC(F)(F)F
- COCC(CO)OC(F)(F)F: barrier 58.9 ± 0.8 kcal/mol, energy change +1.7 ± 0.8 kcal/mol
- C=C(CO)OC.OC(F)(F)F: barrier 66.4 ± 0.8 kcal/mol, energy change +11.1 ± 0.8 kcal/mol
- COC(CO)CF.O=C(F)F: barrier 71.5 ± 0.8 kcal/mol, energy change +12.2 ± 0.8 kcal/mol
- CO.OC/C=C/OC(F)(F)F: barrier 73.4 ± 0.8 kcal/mol, energy change +19.0 ± 0.8 kcal/mol
- C=C(COC(F)(F)F)OC.O: barrier 76.3 ± 0.8 kcal/mol, energy change +8.2 ± 0.8 kcal/mol
- C=O.COCCOC(F)(F)F: barrier 101.4 ± 0.8 kcal/mol, energy change +21.6 ± 0.8 kcal/mol
- COC(C=O)CO.FC(F)F: barrier 115.3 ± 2.2 kcal/mol, energy change +17.8 ± 0.8 kcal/mol

* * *

COCCCCO
- C=CCCO.CO: barrier 72.0 ± 0.3 kcal/mol, energy change +17.9 ± 0.3 kcal/mol
- C=CCCOC.O: barrier 74.2 ± 0.3 kcal/mol, energy change +14.1 ± 0.3 kcal/mol
- C=O.CCCCO: barrier 91.2 ± 2.0 kcal/mol, energy change +11.4 ± 0.3 kcal/mol
- C=CCOC.CO: barrier 91.3 ± 0.3 kcal/mol, energy change +29.6 ± 0.3 kcal/mol
- C=O.CCCOC: barrier 95.0 ± 0.3 kcal/mol, energy change +20.5 ± 0.3 kcal/mol
- COC(C)CCO: barrier 105.4 ± 0.3 kcal/mol, energy change -0.8 ± 0.3 kcal/mol
- CCCOCOC: barrier 112.0 ± 0.3 kcal/mol, energy change +4.5 ± 0.3 kcal/mol

* * *

CC(C)C(CO)CS(C)(=O)=O
- CC(C)C1COS(C)(=O)(O)C1: barrier 47.4 ± 0.8 kcal/mol, energy change +39.4 ± 0.8 kcal/mol
- C=S(=O)(O)CC(CO)C(C)C: barrier 63.5 ± 0.8 kcal/mol, energy change +49.0 ± 0.8 kcal/mol
- CC(C)C(C=S(C)(=O)O)CO: barrier 65.7 ± 0.8 kcal/mol, energy change +44.1 ± 0.8 kcal/mol
- CC(C)C1COC1.CS(=O)O: barrier 84.4 ± 0.8 kcal/mol, energy change +41.2 ± 0.8 kcal/mol
- C=S(C)(=O)O.CC(C)/C=C\O: barrier 92.2 ± 0.8 kcal/mol, energy change +67.7 ± 0.8 kcal/mol
- C.CC(C)C(C=S(=O)=O)CO: barrier 96.2 ± 2.1 kcal/mol, energy change +39.1 ± 0.8 kcal/mol
- C=O.CC(C)CCS(C)(=O)=O: barrier 97.8 ± 0.8 kcal/mol, energy change +20.4 ± 0.8 kcal/mol

* * *

O=C(O)[C@@H](CO)C[C@@H]1CO1
- O=C(O)[C@H]1CO[C@@H](CO)C1: barrier 49.2 ± 0.4 kcal/mol, energy change -20.5 ± 0.4 kcal/mol
- O.O=C1OC[C@H]1C[C@@H]1CO1: barrier 59.4 ± 0.4 kcal/mol, energy change +20.9 ± 0.4 kcal/mol
- O=C(O)C(/C=C/CO)CO: barrier 63.6 ± 0.4 kcal/mol, energy change -9.3 ± 0.4 kcal/mol
- O=CCCC(CO)C(=O)O: barrier 63.9 ± 2.1 kcal/mol, energy change -20.4 ± 0.4 kcal/mol
- CC(=O)CC(CO)C(=O)O: barrier 67.1 ± 2.1 kcal/mol, energy change -30.6 ± 0.4 kcal/mol
- O=C=O.OCCCC1CO1: barrier 76.8 ± 0.4 kcal/mol, energy change -5.5 ± 0.4 kcal/mol
- O.O=C=C(CO)CC1CO1: barrier 82.6 ± 0.4 kcal/mol, energy change +36.7 ± 0.4 kcal/mol
- C=O.O=C(O)CCC1CO1: barrier 93.7 ± 0.4 kcal/mol, energy change +19.3 ± 0.4 kcal/mol

* * *

OCC(Cc1ccc(Cl)cc1)c1ccc(F)cc1
- C=O.Fc1ccc(CCc2ccc(Cl)cc2)cc1: barrier 94.8 ± 1.3 kcal/mol, energy change +19.4 ± 1.3 kcal/mol